Calculated reactions, lowest barriers found (gas phase, electronic energies; products apart; from a machine-learned potential)

# C=CC/C(CSC)=C1\CC1=N
* CSC[C@]1(C2=CC2=N)C[C@H]1C, reaction energy 4.7 ± 0.8 kcal/mol; barrier 44.3 ± 0.8 kcal/mol
* C=C/C=C(\CSC)C(C)=C=N, reaction energy -26.1 ± 0.8 kcal/mol; barrier 46.4 ± 0.8 kcal/mol
* C=CC/C(=C/SC)C1=C(N)C1, reaction energy -0.5 ± 0.8 kcal/mol; barrier 53.7 ± 0.8 kcal/mol  ([1,5] hydrogen shift)
* CS/C=C1\CCCC12CC2=N, reaction energy -25.4 ± 0.8 kcal/mol; barrier 65.2 ± 2.1 kcal/mol
* C=CC/C(=C\CC#N)CSC, reaction energy -43.4 ± 0.8 kcal/mol; barrier 65.2 ± 0.8 kcal/mol

# COC(O)/C(C)=C\S
* C/C(C=S)=C/O.CO, reaction energy 8.2 ± 0.6 kcal/mol; barrier 25.3 ± 0.6 kcal/mol  (loss of methanol)
* C/C(C=S)=C\O.CO, reaction energy 12.6 ± 0.6 kcal/mol; barrier 26.9 ± 0.6 kcal/mol  (loss of methanol)
* CO/C=C(\C)C=S.O, reaction energy 8.0 ± 0.6 kcal/mol; barrier 27.1 ± 0.6 kcal/mol  (loss of water)
* C/C(C=O)=C/S.CO, reaction energy 10.5 ± 0.6 kcal/mol; barrier 46.1 ± 0.6 kcal/mol  (loss of methanol)

# CB(CN)CCO
* C=[NH+][BH-](C)CCO, reaction energy 5.8 ± 0.5 kcal/mol; barrier 49.0 ± 0.5 kcal/mol
* C=CB(C)CN.O, reaction energy 9.7 ± 0.5 kcal/mol; barrier 56.2 ± 0.5 kcal/mol  (loss of water)
* C=O.CB(C)CN, reaction energy 16.8 ± 0.5 kcal/mol; barrier 85.3 ± 0.6 kcal/mol  (loss of formaldehyde)

# C=C(F)C(Br)/N=C\C
* C=CN1[C@H](Br)[C@]1(C)F, reaction energy 11.7 ± 0.6 kcal/mol; barrier 50.9 ± 0.6 kcal/mol
* C=CN1[C@H](Br)[C@@]1(C)F, reaction energy 11.3 ± 0.6 kcal/mol; barrier 58.5 ± 0.6 kcal/mol